Computed reactions, easiest found (gas phase, no zero-point energy; products apart; closed-shell steps only)

**CC/C(C)=N/C(C)S**
- CC/C(C)=[NH+]/C(C)[S-]: Ea = 1.45 ± 0.02 eV, ΔE 0.80 ± 0.02 eV  ([1,3] hydrogen shift)
- C=C(CC)/N=C/C.S: Ea = 2.06 ± 0.02 eV, ΔE 0.87 ± 0.02 eV  (loss of hydrogen sulfide)
- C=C(CC)/N=C\C.S: Ea = 2.30 ± 0.02 eV, ΔE 0.97 ± 0.02 eV  (loss of hydrogen sulfide)
- CCC(C)/N=C(/C)S: Ea = 2.91 ± 0.09 eV, ΔE -0.17 ± 0.02 eV
- C/C=C(\C)NC(C)S: Ea = 2.94 ± 0.02 eV, ΔE 0.16 ± 0.02 eV  ([1,3] hydrogen shift)

**C=CC1(C)CCN(N)O1**
- C=CC(C)(O)CCN=N: Ea = 1.51 ± 0.03 eV, ΔE -0.87 ± 0.03 eV
- C=CC(C)([O-])CCN=[NH2+]: Ea = 1.98 ± 0.09 eV, ΔE 1.89 ± 0.09 eV  (ring opening)
- C=CC(C)(O)C/C=N/N: Ea = 2.27 ± 0.09 eV, ΔE -1.17 ± 0.03 eV
- C=CC(=C)CCN(N)O: Ea = 2.87 ± 0.03 eV, ΔE 0.43 ± 0.03 eV
- C/C(=C\CN)CCN=O: Ea = 2.96 ± 0.03 eV, ΔE 0.11 ± 0.03 eV

**C[C@@H]1C[C@H]1NNC#N**
- CC1CC1=N.N=C=N: Ea = 2.12 ± 0.02 eV, ΔE 0.24 ± 0.02 eV
- CC(C)/C=N/NC#N: Ea = 2.85 ± 0.02 eV, ΔE -0.78 ± 0.02 eV

**NN1S/C(=C/Br)[C@@H]2N[C@@H]21**
- N=N[C@H]1N[C@H]1C(=S)CBr: Ea = 1.51 ± 0.03 eV, ΔE 0.05 ± 0.03 eV
- N\N=C/[NH+]=C\C([S-])=C/Br: Ea = 1.78 ± 0.03 eV, ΔE 0.11 ± 0.09 eV
- NN1CN=C/C(=C\Br)S1: Ea = 3.11 ± 0.03 eV, ΔE -0.64 ± 0.03 eV
- NN1S[C@@]2(CBr)[C@H]3[C@@H]1N32: Ea = 3.63 ± 0.03 eV, ΔE 0.53 ± 0.03 eV

**C/[O+]=C/[C@@H]1C[C@@H]1C**
- C=CC(C)/C=[O+]/C: Ea = 1.33 ± 0.01 eV, ΔE 0.18 ± 0.01 eV
- CC/C=C/C=[O+]/C: Ea = 1.48 ± 0.01 eV, ΔE -0.37 ± 0.01 eV

**BC(C)NO**
- BCCNO: Ea = 1.23 ± 0.02 eV, ΔE -0.03 ± 0.02 eV
- BC(C)=N.O: Ea = 2.13 ± 0.02 eV, ΔE -1.16 ± 0.02 eV  (loss of water)